Lowest calculated barriers found (gas phase, electronic energies; reactants and products apart; from a machine-learned potential, ±2 kJ/mol)

reaction, barrier, reaction energy (kJ/mol)
C[C@@H](N)[C@@H](O)SCO -> CC(N)C=O.OCS | 207 | 80
C[C@@H](N)[C@@H](O)SCO -> C=O.C[C@@H](N)[C@@H](O)S | 225 | 93
C[C@@H](N)[C@@H](O)SCO -> C=S.CC(N)C(O)O | 319 | 84
C[C@@H](N)[C@@H](O)SCO -> CCN.O=CSCO | 371 | 58
NC(=O)NC(F)(F)F -> N/C(O)=N\C(F)(F)F | 174 | 35
NC(=O)NC(F)(F)F -> [NH3+]/C([O-])=N/C(F)(F)F | 204 | 119
NC(=O)NC(F)(F)F -> N=C(O)NC(F)(F)F | 212 | 63
NC(=O)NC(F)(F)F -> N=C=O.NC(F)(F)F | 230 | 68
NC(=O)NC(F)(F)F -> F.NC(=O)N=C(F)F | 260 | 106
NC(=O)NC(F)(F)F -> N=C(F)F.NC(=O)F | 307 | 98
CCCC(=O)F.CO/N=C(\C)N -> CCCC(O)(F)N(OC)C(C)=N | 150 | 23